Computed reactions, easiest found (electronic energies, gas phase; products apart, ions in contact; machine-learned potential)

product, reaction energy, barrier (kcal/mol)

CCN1CC1(C)N
CCNCC(C)=N	-13.7 ± 0.5	43.4 ± 0.5
C=C(N)CNCC	-10.5 ± 0.5	56.5 ± 0.5
C/C=N/C(C)(C)N	-20.4 ± 0.5	65.0 ± 2.1
C=C.CC1(N)CN1	21.1 ± 0.5	72.9 ± 0.5  (loss of ethylene)
C.CCN1CC1=N	22.9 ± 0.5	107.2 ± 0.5  (loss of methane)

* * *

C=C(N)N=C=O
NC1=NC(=O)C1	4.2 ± 0.4	27.8 ± 0.4  (ring closure (ring of 4))
C=C=NC(N)=O	9.2 ± 0.4	49.1 ± 0.4  ([1,3] shift of a group)
C=C=N.N#CO	49.0 ± 0.4	53.4 ± 0.4
NC1=N[C]OC1	43.1 ± 0.4	60.1 ± 0.5  (ring closure (ring of 5))
CC(=N)N=C=O	-7.6 ± 0.4	63.5 ± 0.4  ([1,3] hydrogen shift)

* * *

CC/C=[NH+]/COC
CC/C=N/C[OH+]C	27.8 ± 0.5	37.1 ± 0.5  ([1,3] hydrogen shift)
C=O.C=[NH+]CCC	8.9 ± 0.5	39.0 ± 0.5  (loss of formaldehyde)
C1=[NH+]COC1.CC	15.8 ± 0.5	77.8 ± 0.5  (loss of ethane)
CCC1COC[NH2+]1	-8.9 ± 0.5	84.4 ± 0.6
C#[N+]COC.CC	44.8 ± 0.5	89.6 ± 0.5  (loss of ethane)

* * *

C=C1CNP(C(=O)O)C1C
C[C@@H]1P2NC[C@]12C.O=C=O	8.0 ± 0.7	45.6 ± 0.7  (loss of carbon dioxide)
C=C1[CH-][NH+]=PC1C.O=CO	35.2 ± 0.7	51.5 ± 0.7  (loss of formic acid)
C[C@@H]1P2NC[C@@]1(C)OC2=O	-9.2 ± 0.7	53.7 ± 0.8
C=C1CNPC1C.O=C=O	-2.8 ± 0.7	67.2 ± 0.7  (loss of carbon dioxide)
CC1=C2CNP1C(O)(O)C2	75.4 ± 0.7	99.6 ± 0.7